Calculated reaction path (gas phase, no zero-point energy; from a machine-learned potential, ±0.6 kcal/mol)

CCC(C)P(N)OC → CCC(C)P=N.CO (loss of methanol)

Start (Å)
C -1.500 1.685 1.440
C -1.575 0.330 0.750
C -0.294 -0.501 0.858
C -0.535 -1.925 0.362
P 1.108 0.352 0.023
N 2.313 -0.803 0.247
O 0.523 0.129 -1.506
C 1.184 0.843 -2.540
H -2.453 2.209 1.369
H -0.733 2.320 0.999
H -1.261 1.567 2.497
H -2.389 -0.252 1.191
H -1.824 0.456 -0.306
H 0.011 -0.536 1.910
H -1.366 -2.371 0.910
H -0.787 -1.925 -0.698
H 0.330 -2.569 0.513
H 2.178 -1.760 -0.043
H 3.257 -0.489 0.107
H 0.561 0.782 -3.427
H 2.158 0.403 -2.759
H 1.323 1.891 -2.265

Saddle point (Å), 53.3 kcal/mol above the start
C -1.351 1.862 1.357
C -1.460 0.470 0.746
C -0.257 -0.437 1.023
C -0.559 -1.893 0.692
P 1.275 0.228 0.243
N 2.240 -1.083 0.088
O 0.685 -0.292 -1.503
C 1.128 0.538 -2.582
H -2.246 2.448 1.152
H -0.496 2.410 0.963
H -1.233 1.799 2.439
H -2.351 -0.025 1.139
H -1.605 0.541 -0.335
H -0.009 -0.361 2.091
H -1.354 -2.260 1.342
H -0.898 -1.987 -0.339
H 0.321 -2.519 0.822
H 1.494 -1.029 -1.170
H 3.215 -0.813 0.022
H 0.998 -0.011 -3.510
H 2.176 0.810 -2.452
H 0.518 1.438 -2.600

Product (Å), 35.2 kcal/mol from the start
C -0.701 2.046 1.470
C -0.891 0.605 1.014
C 0.089 -0.370 1.668
C -0.200 -1.823 1.273
P 1.856 0.001 1.304
N 1.899 0.021 -0.272
O -0.147 -0.825 -2.138
C 0.066 -0.282 -3.423
H -1.452 2.698 1.027
H 0.278 2.430 1.177
H -0.781 2.130 2.554
H -1.902 0.273 1.261
H -0.797 0.529 -0.069
H 0.010 -0.276 2.757
H -1.194 -2.106 1.619
H -0.170 -1.935 0.190
H 0.517 -2.517 1.712
H 0.577 -0.531 -1.563
H 2.848 0.190 -0.600
H 0.912 -0.753 -3.931
H 0.240 0.796 -3.387
H -0.830 -0.464 -4.011

Changing bonds at start, saddle and product (Å; atoms numbered as listed): P5–O7 1.65, 1.91, 4.07; N6–H18 1.01, 1.46, 1.93; O7–H18 2.91, 1.14, 0.97